Addition, calculated (electronic energies, gas phase; relative to the pair in contact)

(barrier, reaction energy; eV)
CC=C=O.[NH4+] → C/C=C(\[NH3+])O: 1.71 ± 0.02, -0.25 ± 0.02
C=C[O-].CC(=C=O)[Si](C)(C)C → C/C(=C(/[O-])CC=O)[Si](C)(C)C: 0.37 ± 0.03, -0.87 ± 0.03
CC(=O)CC=C=O.C[S-] → CSC([C-]=O)CC(C)=O: 1.21 ± 0.03, 0.93 ± 0.03
C=[NH2+].CC(C)(C)CC=C=O → C=[NH+]/C(O)=C/CC(C)(C)C: 1.63 ± 0.03, -0.76 ± 0.03
O=C=CCCCO.[Cl-] → [O-]/C(Cl)=C\CCCO: 0.47 ± 0.02, 0.16 ± 0.03
CC(=C=O)C(C)C.O=P([O-])(O)O → C/C(=C(\O)OP(=O)([O-])O)C(C)C: 0.06 ± 0.04, -0.73 ± 0.04